Isomers, calculated energies in kcal/mol (gas phase, no zero-point energy; best shapes found)

| isomer | energy |
|---|---|
| C=C(CCC)N=N | 0.0 |
| CCCC1=NNC1 | 6.4 ± 0.5 |
| CCCC1[CH-][NH+]=N1 | 34.1 ± 0.5 |
| CCCC1=[NH+][N-]C1 | 34.2 ± 0.5 |

| isomer | energy |
|---|---|
| CC1=C(C=N)S1 | 0.0 |
| C/C(S)=C1C=N\1 | 11.6 ± 0.5 |
| CC(=S)C1=CN1 | 26.8 ± 0.5 |
| C=C(S)C1=CN1 | 31.1 ± 0.5 |

| isomer | energy |
|---|---|
| CBC/N=C/CC | 0.0 |
| CB/C(=C/C)NC | 0.0 |
| CC[BH-](C)C#[N+]C | 1.2 ± 0.5 |
| CB/C(CC)=N\C | 3.6 ± 0.5 |

| isomer | energy |
|---|---|
| CCC(=O)N(C=O)C(C)CF | 0.0 |
| CCC(=O)NC(CF)CC=O | 4.5 ± 0.8 |
| CC/C(O)=N/C(CF)CC=O | 15.3 ± 0.8 |
| CCC(=O)N1[C@@H](CF)C[C@@H]1O | 16.4 ± 0.8 |
| CC/C(O)=N\C(CF)CC=O | 17.6 ± 0.8 |
| CC/C(O)=N/C(O)C/C=C\F | 24.6 ± 0.8 |
| CC/C(O)=N/C(O)/C=C\CF | 27.8 ± 0.8 |

| isomer | energy |
|---|---|
| CCCC=O | 0.0 |
| C1CCOC1 | 4.7 ± 0.2 |
| C=CCCO | 12.3 ± 0.2 |

| isomer | energy |
|---|---|
| C=C(N)C=S | 0.0 |
| CC(=N)C=S | 1.6 ± 0.4 |
| NC1=CSC1 | 9.1 ± 0.4 |
| CC(N)=C=S | 12.3 ± 0.3 |
| N=C1CC1S | 27.2 ± 0.4 |
| N[C@@]12C[C@H]1S2 | 31.5 ± 0.3 |
| S/C=C1/CN1 | 32.9 ± 0.3 |

| isomer | energy |
|---|---|
| C[SiH2]C1=CCPC1Cl | 0.0 |
| C=C/C(=C\PCl)[SiH2]C | 5.9 ± 0.6 |
| C[SiH2]C1=CC[PH](Cl)=C1 | 10.2 ± 0.6 |

| isomer | energy |
|---|---|
| O=C(C=S)/N=C\O | 0.0 |
| O=C/N=C(\O)C=S | 0.7 ± 0.5 |
| O=CN1SC=C1O | 20.2 ± 0.5 |

| isomer | energy |
|---|---|
| CN(/C=N\S)CCO | 0.0 |
| CN(CCO)CN=S | 23.9 ± 2.1 |
| CN1CCON(S)C1 | 29.8 ± 0.6 |
| C=CN(C)CN(O)S | 38.4 ± 0.6 |
| C[NH+]1C[CH-]ON(S)C1 | 97.8 ± 0.6 |

| isomer | energy |
|---|---|
| N=C1C/C(=C/O)C(=O)O1 | 0.0 |
| C=C1CN=C(O)OC1=O | 6.6 ± 0.6 |
| N=C1C=C(CO)C(=O)O1 | 7.5 ± 0.6 |
| O=C=NCC(=C=O)CO | 25.4 ± 0.6 |
| C=C(CO)C(=O)OC#N | 33.6 ± 0.6 |
| CC1(C(=O)OC#N)CO1 | 44.8 ± 0.6 |